[R]C=CCCl with hydroxide (hydrogen transfer between molecules): computed barriers against R (gas phase, no zero-point energy; relative to the pair in contact; products in contact; lowest routes found; machine-learned potential, ±0.6 kcal/mol)

R = cyclobutyl: ClC/C=C/C1CCC1.[OH-] → ClC/C=[C-]/C1CCC1.O

R,barrier relative to R = H / kcal/mol,reaction energy / kcal/mol
H,0.0,6.5
oxiranyl,-2.9,1.6
cyclobutyl,-3.8,2.5
isopropenyl,7.6,13.1
tert-butyl,-2.6,4.2
isopropyl,-1.2,5.7
difluoromethyl,-3.8,-0.2
4-(trifluoromethyl)phenyl,-3.9,-1.6
trifluoromethyl,-5.4,-3.0
silyl,-4.1,-0.5
(R = H: 8.1 kcal/mol)